[2,3] sigmatropic shift, calculated (gas phase, electronic energies; closed-shell steps only; ±0.8 kcal/mol)

reaction energy, barrier in kcal/mol
C=C(O)CS(C)=O>>C=C(O)COSC  +7  32
C=C(O)C[N+](=O)[O-]>>C=C(O)CON=O  +3  48
CC(=O)O/C=C(/O)C[N+](=O)[O-]>>C=C(O)C(ON=O)OC(C)=O  -3  43
CS(=O)C/C(O)=C/C(F)(F)F>>C=C(O)C(OSC)C(F)(F)F  +9  33
C=C(C#COCC)C(F)ON>>CCOC#C/C(=C\F)C[NH2+][O-]  +23  43